Computed reactions, easiest found (gas phase, no zero-point energy; reactants and products apart; closed-shell steps only; machine-learned potential)

{
  "reactant": "C=CC1=CB1.CC1SC=NS1",
  "reactions_kcal_mol": [
    {
      "product": "CC1SC2C3[BH-]4C3=CCN2[S+]41",
      "barrier": 56.0,
      "reaction_energy": 23.7,
      "error": 0.8
    }
  ]
}

---

{
  "reactant": "O=C1CC(O)(F)S1",
  "reactions_kcal_mol": [
    {
      "product": "O=C(F)CC(=O)S",
      "barrier": 36.7,
      "reaction_energy": -10.4,
      "error": 0.5
    },
    {
      "product": "C=C(O)F.O=C=S",
      "barrier": 38.4,
      "reaction_energy": 2.0,
      "error": 0.5,
      "type": "retro-[2+2] cycloaddition"
    },
    {
      "product": "F.O=C1CC(=O)S1",
      "barrier": 40.9,
      "reaction_energy": 0.8,
      "error": 0.5,
      "type": "loss of hydrogen fluoride"
    },
    {
      "product": "O=C(F)CC(O)=S",
      "barrier": 48.5,
      "reaction_energy": -8.5,
      "error": 0.5
    },
    {
      "product": "C=C=O.OC(F)=S",
      "barrier": 50.0,
      "reaction_energy": 27.1,
      "error": 0.5,
      "type": "retro-[2+2] cycloaddition"
    }
  ]
}

---

{
  "reactant": "C=C(O)C(=C=CF)/N=C/C",
  "reactions_kcal_mol": [
    {
      "product": "C=C(O)C#CCF.CC#N",
      "barrier": 48.2,
      "reaction_energy": 2.9,
      "error": 0.7
    },
    {
      "product": "C=C(O)/C(C#CF)=N/CC",
      "barrier": 48.9,
      "reaction_energy": 18.9,
      "error": 0.7,
      "type": "[1,5] hydrogen shift"
    },
    {
      "product": "C/C=N/C#CCF.C=C=O",
      "barrier": 55.1,
      "reaction_energy": 21.0,
      "error": 0.7,
      "type": "loss of ketene"
    },
    {
      "product": "C#CC(/N=C/C)=C(/O)CF",
      "barrier": 68.0,
      "reaction_energy": -7.2,
      "error": 0.7,
      "type": "[1,5] shift of a group"
    }
  ]
}

---

{
  "reactant": "O=C=C1OC/C1=C/CS",
  "reactions_kcal_mol": [
    {
      "product": "C=CC1=C(C(=O)S)OC1",
      "barrier": 17.8,
      "reaction_energy": -25.4,
      "error": 0.6,
      "type": "[1,5] shift of a group"
    },
    {
      "product": "O=C1SCC=C2COC12",
      "barrier": 26.9,
      "reaction_energy": -33.5,
      "error": 0.7
    },
    {
      "product": "O=C1SCCC2=C1OC2",
      "barrier": 27.5,
      "reaction_energy": -34.9,
      "error": 0.6
    },
    {
      "product": "O=CC12OCC1=CCS2",
      "barrier": 27.7,
      "reaction_energy": -16.6,
      "error": 2.1
    },
    {
      "product": "O=CC1=C(/C=C/S)CO1",
      "barrier": 28.1,
      "reaction_energy": -16.1,
      "error": 0.6,
      "type": "[1,5] hydrogen shift"
    },
    {
      "product": "O=C=C1OC[C@H]1[C@H]1CS1",
      "barrier": 61.6,
      "reaction_energy": -2.4,
      "error": 0.6
    }
  ]
}

---

{
  "reactant": "[SiH3]CC1=NCCC1",
  "reactions_kcal_mol": [
    {
      "product": "[SiH2-]CC1=[NH+]CCC1",
      "barrier": 46.5,
      "reaction_energy": 32.8,
      "error": 0.5,
      "type": "[1,4] hydrogen shift"
    },
    {
      "product": "[SiH3]/C=C1/CCCN1",
      "barrier": 62.9,
      "reaction_energy": 4.0,
      "error": 0.5,
      "type": "[1,3] hydrogen shift"
    },
    {
      "product": "C=C1CCC=N1.[SiH4]",
      "barrier": 79.7,
      "reaction_energy": 31.0,
      "error": 0.5
    },
    {
      "product": "C=CC(C[SiH3])N=C",
      "barrier": 93.3,
      "reaction_energy": 28.2,
      "error": 0.5
    },
    {
      "product": "CCCN=C=C[SiH3]",
      "barrier": 99.5,
      "reaction_energy": 22.6,
      "error": 0.5
    }
  ]
}

---

{
  "reactant": "N/C=N/C#CF.NC#CCCBr",
  "reactions_kcal_mol": [
    {
      "product": "N=C=CCCBr.N=CNC#CF",
      "barrier": 14.8,
      "reaction_energy": -6.1,
      "error": 0.8
    }
  ]
}

---

{
  "reactant": "CCC(S)OC",
  "reactions_kcal_mol": [
    {
      "product": "CCC=S.CO",
      "barrier": 39.0,
      "reaction_energy": 17.6,
      "error": 0.4,
      "type": "loss of methanol"
    },
    {
      "product": "CCC(=S)OC.[H][H]",
      "barrier": 76.5,
      "reaction_energy": 18.4,
      "error": 0.4,
      "type": "loss of hydrogen"
    },
    {
      "product": "CCC=O.CS",
      "barrier": 80.5,
      "reaction_energy": 5.1,
      "error": 0.4,
      "type": "loss of methanethiol"
    },
    {
      "product": "COC(C)CS",
      "barrier": 89.2,
      "reaction_energy": 0.8,
      "error": 0.4
    }
  ]
}

---

{
  "reactant": "BCOBN.NC1(N)[C@H]2O[C@H]21",
  "reactions_kcal_mol": [
    {
      "product": "NBOCBCC(N)(N)C=O",
      "barrier": 6.9,
      "reaction_energy": -88.5,
      "error": 0.8
    },
    {
      "product": "N=C(N)C1C[O+]1[BH2-]COBN",
      "barrier": 14.9,
      "reaction_energy": -65.8,
      "error": 0.8
    }
  ]
}

---

{
  "reactant": "C=C1OCCN=C(Cl)O1",
  "reactions_kcal_mol": [
    {
      "product": "C=C/N=C(/Cl)OC(C)=O",
      "barrier": 45.8,
      "reaction_energy": -18.7,
      "error": 0.6
    },
    {
      "product": "C=COC/C=N\\C(=O)Cl",
      "barrier": 64.2,
      "reaction_energy": -4.1,
      "error": 0.7
    },
    {
      "product": "C#COCC/N=C(\\O)Cl",
      "barrier": 65.2,
      "reaction_energy": 32.8,
      "error": 0.6
    },
    {
      "product": "C=C/N=C(/Cl)OC(=C)O",
      "barrier": 69.2,
      "reaction_energy": 5.7,
      "error": 0.6
    }
  ]
}

---

{
  "reactant": "CC(C)C(C)(Cl)ONS",
  "reactions_kcal_mol": [
    {
      "product": "CC(C)=C(C)ONS.Cl",
      "barrier": 38.0,
      "reaction_energy": 20.4,
      "error": 0.6,
      "type": "loss of hydrogen chloride"
    },
    {
      "product": "CC(C)C(C)(O)Cl.N=S",
      "barrier": 43.3,
      "reaction_energy": -3.8,
      "error": 2.1
    }
  ]
}

---

{
  "reactant": "C/C=C(\\O)CCF",
  "reactions_kcal_mol": [
    {
      "product": "CCC(=O)CCF",
      "barrier": 64.3,
      "reaction_energy": -9.8,
      "error": 0.5,
      "type": "[1,3] hydrogen shift"
    },
    {
      "product": "C=C/C(O)=C/C.F",
      "barrier": 64.8,
      "reaction_energy": 10.8,
      "error": 0.5,
      "type": "loss of hydrogen fluoride"
    },
    {
      "product": "CC=C=CCF.O",
      "barrier": 81.7,
      "reaction_energy": 30.5,
      "error": 0.5,
      "type": "loss of water"
    },
    {
      "product": "CC=C=O.CCF",
      "barrier": 93.9,
      "reaction_energy": 18.6,
      "error": 0.5
    },
    {
      "product": "CC#CCCF.O",
      "barrier": 109.2,
      "reaction_energy": 27.4,
      "error": 0.5,
      "type": "loss of water"
    },
    {
      "product": "C/C(O)=C/CCF",
      "barrier": 120.7,
      "reaction_energy": -1.6,
      "error": 0.5
    }
  ]
}

---

{
  "reactant": "C[BH2-]/[NH+]=C/c1ccncc1",
  "reactions_kcal_mol": [
    {
      "product": "BNC(C)c1ccncc1",
      "barrier": 40.8,
      "reaction_energy": -25.1,
      "error": 0.7,
      "type": "[1,3] shift of a group"
    }
  ]
}